Lowest calculated barriers found (electronic energies, gas phase; reactants and products apart; closed-shell steps only; machine-learned potential)

C/N=N/C(ON)/C(F)=C\F

| product | barrier (eV) | reaction energy (eV) | kind |
|---|---|---|---|
| CN/N=C/C(F)=C\F.N=O | 1.83 ± 0.03 | 0.94 ± 0.03 |  |
| C/N=N/C=C(/F)CF.N=O | 2.10 ± 0.03 | 0.88 ± 0.03 |  |
| CN/N=C(ON)/C(F)=C\F | 2.35 ± 0.03 | -0.17 ± 0.03 |  |
| CN/N=C(ON)\C(F)=C/F | 2.78 ± 0.03 | -0.12 ± 0.03 | [1,3] hydrogen shift |
| C=NN1[C@H](ON)[C@]1(F)CF | 2.79 ± 0.03 | 0.29 ± 0.03 |  |

C=C(C(=O)O)C(C)(N)S

| product | barrier (eV) | reaction energy (eV) | kind |
|---|---|---|---|
| C=C(C(=O)O)C(C)([NH3+])[S-] | 1.22 ± 0.03 | 0.60 ± 0.03 | [1,3] hydrogen shift |
| C=C(C(C)=N)C(=O)O.S | 1.64 ± 0.03 | 0.58 ± 0.03 | loss of hydrogen sulfide |
| C[C@]1(C(=O)O)S[C@]1(C)N | 2.41 ± 0.03 | -0.24 ± 0.03 |  |
| C=C1C(O)(O)NC1(C)S | 2.71 ± 0.03 | 1.11 ± 0.03 |  |
| C=C=C(O)O.CC(=N)S | 2.78 ± 0.03 | 2.55 ± 0.03 |  |

C=C(C)S[C@]1(Cl)O[C@@H]1F

| product | barrier (eV) | reaction energy (eV) | kind |
|---|---|---|---|
| C=C(C)SC(Cl)C(=O)F | 1.74 ± 0.03 | -1.35 ± 0.03 |  |

C/C=C(/N)C(O)[SiH2]CC

| product | barrier (eV) | reaction energy (eV) | kind |
|---|---|---|---|
| CC[SiH2]O/C=C(/N)CC | 1.82 ± 0.03 | -1.14 ± 0.03 |  |
| CC[SiH-]C(O)C(=[NH2+])CC | 2.35 ± 0.03 | 1.08 ± 0.03 | [1,4] hydrogen shift |
| C/C=C(/N)C[SiH](O)CC | 2.36 ± 0.03 | -2.22 ± 0.03 |  |
| C=C/C(N)=C\O.CC[SiH3] | 2.71 ± 0.03 | 1.16 ± 0.03 |  |
| C/C=C(N)\C=[SiH]/CC.O | 3.13 ± 0.03 | 1.00 ± 0.03 | loss of water |
| CC[SiH2]/C=C(/N)C(C)O | 3.15 ± 0.03 | -0.39 ± 0.03 | [1,3] shift of a group |

CC(=O)SCCl.ONC1=CCN1

| product | barrier (eV) | reaction energy (eV) | kind |
|---|---|---|---|
| C[C@]([O-])(SCCl)[C@H]1C[NH+]=C1NO | 0.18 ± 0.04 | -0.41 ± 0.04 | addition |
| CC(=O)ONC1=CCN1.SCCl | 1.62 ± 0.04 | -0.18 ± 0.04 |  |
| CC(O)(SCCl)N(O)C1=CCN1 | 1.74 ± 0.04 | -0.17 ± 0.04 | addition |
| C[C@H](O[C@@H]1CN=C1NO)SCCl | 2.13 ± 0.04 | -0.37 ± 0.04 | addition |
| C[C@H](O[C@H]1CN=C1NO)SCCl | 2.28 ± 0.04 | -0.29 ± 0.04 | addition |

C[C@]1(N)C[C@@H]1N=O

| product | barrier (eV) | reaction energy (eV) | kind |
|---|---|---|---|
| C/C(N)=C\C=[NH+]\[O-] | 1.64 ± 0.02 | -0.74 ± 0.02 |  |
| CC(=N)C/C=N/O | 1.69 ± 0.02 | -1.12 ± 0.02 |  |
| CC(=N)C(C)N=O | 2.45 ± 0.09 | -0.46 ± 0.02 |  |